Computed reactions and their energies (gas phase, electronic energies; closed-shell steps only; ±0.03 eV)

reaction, reaction energy (eV)
N=C=C1C[BH2-][OH+]C2CCN12>>N=C=C1C[BH2-]OC2CC[NH+]12  -0.17
N=C=C1C[BH2-][OH+]C2CCN12>>CC[N+]1=CO[BH2-]CC1=C=N  -1.58
N=C=C1C[BH2-][OH+]C2CCN12>>[BH3-][OH+]C1CCN1C(=C)C#N  -0.26
C[C@H]1COC(C)(C)[C@@H]1S>>CCCOC(C)(C)C=S  0.85
C[C@H]1COC(C)(C)[C@@H]1S>>CC(C)[C@H](S)[C@@H](C)C=O  0.22